Ring opening: 10 computed examples (gas phase, electronic energies)

(barrier, reaction energy; kJ/mol)
- C=CN1[C@H]2NC[C@]1(OC)S2 → C=CN1C=[NH+]CC1([S-])OC: 57 ± 3, -28 ± 3
- C[C@H]1N[C@@H]2C[C@]12C=O → CC1[NH+]=CC/C1=C/[O-]: 66 ± 2, 40 ± 2
- C1=CC2=C(CS2)O1 → C=C1OC=CC1=S: 94 ± 2, -86 ± 2
- O/C=N/COC1=C(Cl)C1 → C=C(Cl)[C]OC/N=C/O: 146 ± 3, 32 ± 3
- CC1=C[C@H]2CN[C@@H]12 → CC1=CNCC=C1: 147 ± 9, -157 ± 2
- ClC#CC1C=CC1 → C=C/C=C\C#CCl: 154 ± 2, -62 ± 2
- CCC1CN=C1F → C=N/C(F)=C\CC: 175 ± 2, -1 ± 2
- O=C1C(Cl)=NC1O → O=C=C(Cl)/N=C\O: 178 ± 2, -2 ± 2
- CN1C=CCC1=C=O → C=C/C=[N+](/C)C#C[O-]: 182 ± 2, 113 ± 2
- CNCOC1CS1 → CNC/[O+]=C/C[S-]: 210 ± 9, 198 ± 2